Computed reactions and their energies (gas phase, electronic energies; products apart; closed-shell steps only; ±0.8 kcal/mol)

C=CCC(C)(C)S[S:1][CH2:2][NH:3]O → C=CCC(C)(C)S[SH:1].O[N:3]=[CH2:2] (fragmentation): broken S1-C2, N3-H4; formed S1-H4; reaction energy 13.8 kcal/mol

C=CCC(C)(C)S[S:1][CH2:2][NH:3][OH:4] → C=CCC(C)(C)S[S:1][NH:3][CH2:2][OH:4] (rearrangement): broken S1-C2, N3-O4; formed S1-N3, C2-O4; reaction energy -30.4 kcal/mol

C[C:3](SSCNO)([CH2:2]C=[CH2:1])[CH3:4] → C([CH3:1])=[CH2:2].C[C:3](SSCNO)=[CH2:4] (loss of propene): broken C2-C3, C4-H5; formed C1-H5; reaction energy 25.6 kcal/mol

C=CCC(C)(C)SS[CH2:1][NH:2][OH:3] → C=CCC(C)(C)SS[CH:1]=[NH:2].[OH2:3] (loss of water): broken C1-H4, N2-O3; formed O3-H4; reaction energy -26.4 kcal/mol